Loss of methylamine: 12 computed examples (electronic energies, gas phase; reactants and products apart; closed-shell steps only; machine-learned potential, ±0.6 kcal/mol)

reaction energy, barrier in kcal/mol
CC(=O)C(CN)(NN)OO → CC(=O)/C(=N\N)OO.CN: +14.6, 63.0
CCOC(N)(C=N)NC → CCOC(=N)C=N.CN: +7.3, 60.1
CNC(C)SC → C=CSC.CN: +19.3, 69.8
CNC(O)(O)CCOC → CN.COCCC(=O)O: -0.1, 35.5
CNN(P)CC(C)C → CC(C)/C=N/P.CN: -5.1, 70.8
BC.NCOC(F)(F)F → CBF.CN.O=C(F)F: -37.5, 20.1
C/N=C/[C@@H](OC)[C@H](O)NC → C/N=C/C(C=O)OC.CN: +18.8, 41.2
CNNC#CN → CN.N=C=C=N: -0.1, 56.5
CN[C@@H](C)[C@H]1S[C@@H]1Cl → C=C[C@H]1S[C@@H]1Cl.CN: +21.3, 73.1
NCOC[SiH3] → CN.O=C[SiH3]: +15.4, 65.8
B.NCOC(F)(F)F → BF.CN.O=C(F)F: -36.1, 16.5
CP(C)CN → C=PC.CN: +29.8, 109.7